Calculated reactions (gas phase, electronic energies; closed-shell steps only)

From C=C(O)CC(F)(CC)CC
* C=C(O)C=C(CC)CC.F, Ea = 242 ± 3 kJ/mol  (loss of hydrogen fluoride)
* CCC(F)(CC)CC(C)=O, Ea = 247 ± 3 kJ/mol  ([1,3] hydrogen shift)
* C/C=C(\F)CC.C=C(C)O, Ea = 271 ± 3 kJ/mol
* C=C=O.CCC(C)(F)CC, Ea = 389 ± 3 kJ/mol  (loss of ketene)

---

From CCCC1CCCS1
* CCC/C=C/CCS, Ea = 321 ± 9 kJ/mol
* C=CCC(S)CCC, Ea = 332 ± 9 kJ/mol